Easiest reactions found, calculated (gas phase, electronic energies; relative to the pair in contact; products in contact)

# CC(=O)OCN=C=S.[Br-]

| product | barrier (kJ/mol) | reaction energy (kJ/mol) | kind |
|---|---|---|---|
| CC(=O)OCBr.N#C[S-] | 97 ± 3 | 19 ± 3 | substitution at carbon |
| CC(=O)[O-].S=C=NCBr | 124 ± 3 | 82 ± 3 | substitution at carbon |
| C=O.CC(=O)Br.N#C[S-] | 142 ± 3 | 89 ± 3 | loss of formaldehyde |


# S=C=NCCCl.[F-]

| product | barrier (kJ/mol) | reaction energy (kJ/mol) | kind |
|---|---|---|---|
| FCCN=C=S.[Cl-] | 46 ± 2 | -93 ± 2 | substitution at carbon |
| FCCCl.N#C[S-] | 76 ± 2 | -87 ± 2 | substitution at carbon |


# CN=C=S.C[S-]

| product | barrier (kJ/mol) | reaction energy (kJ/mol) | kind |
|---|---|---|---|
| C/N=C(/[S-])SC | 19 ± 2 | -47 ± 2 | addition |
| CSC.N#C[S-] | 58 ± 2 | -120 ± 2 | substitution at carbon |
| CSC/N=C/[S-] | 274 ± 2 | -37 ± 2 | addition |


# CCN=C=S.[Br-]

| product | barrier (kJ/mol) | reaction energy (kJ/mol) | kind |
|---|---|---|---|
| CCBr.N#C[S-] | 112 ± 2 | 25 ± 2 | substitution at carbon |
| Br.C=C.N#C[S-] | 178 ± 2 | 127 ± 2 | loss of hydrogen bromide |
| N#CSBr.[CH2-]C | 255 ± 9 | 253 ± 9 |  |